Isomers by computed energy, kJ/mol (gas phase, electronic energies; best shapes found; ±2 kJ/mol)

C=C(S)/N=C/CC  0
C=C1SN1CCC  104
C=[C-]/[S+]=N/CCC  224

---

O=C1CC2CN=CN12  0
O=CCC1C=NC=N1  5
C=CC/N=C\N=C=O  17
O=C1CC2CN1C=N2  23
O=C=CC1CNC=N1  30

---

O=CC1=CCN=CO1  0
C1=CC2(CO2)OC=N1  68
O=C/N=C\C=C1/CO1  137
O=C/N=C\C=C1\CO1  138
C1=NC2OCC(=C1)O2  192

---

CC[C@@](S)(C(O)O)[C@@H]1CS1  0
CCC(S)(/C=C/S)C(O)O  13
C=C(S)C(S)(CC)C(O)O  17
CCC(S)(C(O)O)C1[CH-][SH+]1  236

---

C#CC1C/C(=C\SC)O1  0
C#CC(O)CC#CSC  26
C=C1OC1CC#CSC  40

---

ClCc1cpcs1  0
C=C=CP(Cl)C=S  147
Cl/C=C1/C2SCP12  186
S/C=P\C=C=CCl  225
S/C=P/C=C=CCl  225
S=CP1C=C1CCl  231